Loss of hydrogen, calculated (electronic energies, gas phase; products apart, ions in contact; closed-shell steps only; from a machine-learned potential)

(barrier, reaction energy; kJ/mol)
- CCN=N → CC=[N+]=[N-].[H][H]: 236 ± 1, 129 ± 1
- CCCCC(O)S → CCCCC(O)=S.[H][H]: 311 ± 2, 73 ± 2
- COC=[SH+] → COC#[S+].[H][H]: 318 ± 1, 149 ± 1
- CP(C)[SiH2][Cl+]CO → CP(C)[SiH2]C(=[OH+])Cl.[H][H]: 320 ± 2, 148 ± 2
- CCO[Si](N)([SiH3])CC → CC[Si]1(N)OCC[SiH2]1.[H][H]: 356 ± 2, 66 ± 2
- CCC(C)(C)OCO → CCC(C)(C)OC=O.[H][H]: 357 ± 1, 38 ± 1